Computed reactions, easiest found (gas phase, electronic energies; reactants and products apart; closed-shell steps only; machine-learned potential)

C=CC(=O)CS(C)=O.NO

| product | barrier (kcal/mol) | reaction energy (kcal/mol) | kind |
|---|---|---|---|
| C=CC(=O)CS(C)=O.[NH3+][O-] | 26 ± 1 | 25 ± 1 | hydrogen shift, carried by another molecule |
| C=CC(O)(CS(C)=O)ON | 38 ± 1 | -11 ± 1 | addition |
| CS(=O)CC(=O)CCNO | 40 ± 1 | -24 ± 1 | addition |
| CC(NO)C(=O)CS(C)=O | 46 ± 1 | -21 ± 1 | addition |
| CS(=O)CC(=O)CCON | 48 ± 1 | -16 ± 1 | addition |

CSCC(C)COO

| product | barrier (kcal/mol) | reaction energy (kcal/mol) | kind |
|---|---|---|---|
| C/C=C/SC.C=O.O | 55 ± 2 | -28 ± 1 |  |
| C=C(C)CSC.OO | 65 ± 1 | 15 ± 1 |  |

C=CC(=O)CC1CC1.C=P

| product | barrier (kcal/mol) | reaction energy (kcal/mol) | kind |
|---|---|---|---|
| C1=C(CC2CC2)OPCC1 | 12 ± 1 | -46 ± 1 | [4+2] cycloaddition |
| C1=C(CC2CC2)OCPC1 | 16 ± 1 | -28 ± 1 | [4+2] cycloaddition |
| C=C/C(=C/C1CC1)OPC | 21 ± 1 | -26 ± 1 | addition |
| C=PCCC(=O)CC1CC1 | 22 ± 1 | -27 ± 1 | addition |
| C=PC/C=C(\O)CC1CC1 | 32 ± 1 | -18 ± 1 | addition |

N#CC1=C(S)C1.N#C[C@H]1O[C@H]1O

| product | barrier (kcal/mol) | reaction energy (kcal/mol) | kind |
|---|---|---|---|
| N#C[C@]1(/N=C/[C@H]2O[C@H]2O)CC1=S | 37 ± 1 | -16 ± 1 | addition |
| N#C[C@H]1O[C@H]1O[C@]1(C#N)C[C@H]1S | 55 ± 1 | -30 ± 1 | addition |